Calculated relative energies of isomers, kcal/mol (electronic energies, gas phase; best shapes found; machine-learned potential, ±0.5 kcal/mol)

| isomer | energy |
|---|---|
| CCOCC(Br)PO | 0 |
| CCOC(CBr)PO | 0 |
| CCOCC=[PH](O)Br | 5 |

---

| isomer | energy |
|---|---|
| O[SiH2-](Cl)OCCl | 0 |
| O[SiH2-](CCl)OCl | 79 |
| OO[SiH2-](Cl)CCl | 94 |